[4+2] cycloaddition: 6 computed examples (electronic energies, gas phase; relative to separate molecules)

(barrier, reaction energy; kJ/mol)
C=CC(=O)CC.c1ccncc1 → CCC(=O)[C@@H]1C[C@@H]2C=C[C@H]1C=N2: 104 ± 4, -18 ± 4
C=CC(C)=O.c1ccncc1 → CC(=O)[C@@H]1C[C@@H]2C=C[C@H]1C=N2: 113 ± 3, -18 ± 3
C#N.C=CC(=O)CBr → BrCC1=CCN=CO1: 114 ± 2, -68 ± 2
C=CC(=C)C.CC(=O)/C=C/C#N → CC(=O)/C=C/C1=NCC(C)=CC1: 132 ± 4, -115 ± 4
C=CC(=O)CC(F)F.C=COC → COC1CC=C(CC(F)F)OC1: 136 ± 4, -100 ± 4
C=CC(=O)COC(F)(F)F.c1ccncc1 → FC(F)(F)OCC1=CC[C@@H]2C=CC=N[C@@H]2O1: 156 ± 5, 1 ± 5